Calculated reactions, lowest barriers found (gas phase, electronic energies; products apart; closed-shell steps only; machine-learned potential, ±0.5 kcal/mol)

product, barrier, reaction energy (kcal/mol)

# COC(C)OC(=O)O
C=COC.O=C(O)O	39	20
COC(C)O.O=C=O	44	-2
CC=O.COC(=O)O	82	11
CC1OCC(O)(O)O1	86	8

# CC1=CN[C@@H](C)[C@H](C)C1
C/C=C/C.C=C(C)C=N	62	36
CC1=C[NH2+]C(C)[C-](C)C1	79	76
C[C@@H]1C[C@]2(C)CN[C@H]1C2	114	-1

# C=CC[C@@H]1[C@H](CN)N1N
C=CCC1CN1N.C=N	112	24